Isomers, calculated energies in kcal/mol (electronic energies, gas phase; best shapes found; from a machine-learned potential)

CCC1(O)C=CCC1=O < CC[C@]12O[C@H]1CCC2=O ≈ C=CCC(=O)C(=O)CC < CCC1(O)C=CC=C1O < CC/C(O)=C\C=C/C=O
0.0, 8.5 ± 0.4, 8.5 ± 0.4, 10.7 ± 0.4, 12.2 ± 0.4

NP1C(=O)[C@H](O)OC[C@H]1Br < NP1[C@H](Br)CO[C@]1(O)C=O < NP(C(=O)CO)C(Br)C=O < NP(C(=O)C=O)C(Br)CO < C=C(Br)P(N)C(=O)C(O)O < N[PH]12O[C@H](OC[C@H]1Br)C2=O < NP(#CO)C(Br)COC=O
0.0, 1.6 ± 0.7, 5.6 ± 0.7, 8.7 ± 0.7, 9.3 ± 0.7, 16.2 ± 0.7, 50.7 ± 0.7

CSC(N)=C=C(C)C(N)=O < CSC([NH-])=C=C(C)C(=[NH2+])O < C[SH+]C([NH-])=C=C(C)C(N)=O
0.0, 37.5 ± 0.7, 51.0 ± 0.7

CC1=C[C@@H]2CC(=O)C[C@H]12 < C=C1C[C@H]2C=C[C@@]2(C)O1 < C=C1C=CC1CC(C)=O < C=C=C[C@H]1C=C[C@@]1(C)O
0.0, 18.0 ± 0.4, 19.7 ± 0.4, 44.4 ± 0.4

C[C@](F)(/C=C\N)[Si@](C)(N)Cl < C[C@](F)(C=N)[Si@@](C)(Cl)CN < C[C@]1(F)[C@@H](N)[C@H](N)[Si@]1(C)Cl < C=[Si](Cl)[C@@H](N)[C@H](N)[C@H](C)F
0.0, 29.1 ± 0.7, 31.3 ± 0.7, 61.8 ± 0.7

O=C1C[C@H](O)O[C@H]1CF < O=C1C[C@H](O)O[C@@H]1CF < O=C/C=C(\O)C(O)CF < O=CCC(=O)C(O)CF < O=C(/C=C/O)C(O)CF < O=CC/C(O)=C(\O)CF < O=CC[C@]1(O)O[C@@H]1CF < O/C(CF)=C1/CC(O)O1
0.0, 0.8 ± 0.6, 7.3 ± 0.6, 7.9 ± 0.6, 11.0 ± 0.6, 15.1 ± 0.6, 25.8 ± 0.6, 28.5 ± 0.6

CC(=S)C1=NC(F)=COC1 < CC(=S)[C@]12CO[C@H]1C(F)=N2 < C=C(S)[C@]12CO[C@H]1C(F)=N2
0.0, 29.9 ± 0.7, 33.7 ± 0.7

BC/C(Br)=C(\C)F < BCC(F)C(=C)Br < BC(C)(F)C(=C)Br
0.0, 1.7 ± 0.5, 4.7 ± 0.5

C=C1S[C@H](C)[C@H](C)C1=O < C=C1SC(C)O/C1=C\C < C=CCC(=S)/C(O)=C/C < C=CSC(=C)/C(O)=C/C < C=C=C(O)C(C)CC=S
0.0, 18.8 ± 0.6, 23.1 ± 0.6, 33.1 ± 0.6, 48.1 ± 0.6

CC(=O)c1nc(C)oc1CF < CC(=O)/N=C(\C=C\F)C(C)=O < C=C1N=C(C(C)=O)C(CF)O1 < C=C=N/C(C(C)=O)=C(\O)CF < C=C=NC(C(C)=O)C(=O)CF < C=C1N[C@]2(C(C)=O)[C@@H](F)[C@@H]2O1 < CC(=O)/C(=C/CF)N1CC1=O < C#C/N=C(/C(C)=O)C(O)CF
0.0, 19.5 ± 0.8, 20.0 ± 0.8, 42.6 ± 0.8, 42.8 ± 0.8, 47.7 ± 0.8, 50.3 ± 0.8, 58.8 ± 0.8